Lowest calculated barriers found (gas phase, electronic energies; reactants and products apart; ±0.6 kcal/mol)

From BC.COC(=O)CF
1. CBOC.O=CCF; barrier 10.3 kcal/mol, reaction energy -27.9 kcal/mol
2. CBF.COC(C)=O; barrier 47.2 kcal/mol, reaction energy -62.4 kcal/mol